Computed reactions, easiest found (gas phase, electronic energies; relative to separate molecules; from a machine-learned potential, ±0.6 kcal/mol)

N=C1N[C@H]2C[C@@H]12.OC=C=C1CO1

| product | barrier (kcal/mol) | reaction energy (kcal/mol) | kind |
|---|---|---|---|
| N[C@]1(/C(C=O)=C2/CO2)N[C@H]2C[C@H]21 | 7 | -41 | addition |

S[C@H]1OC=C2C=C[C@H]21

| product | barrier (kcal/mol) | reaction energy (kcal/mol) | kind |
|---|---|---|---|
| O=C[C@]12C=C[C@H]1[C@H]2S | 29 | 0 | [1,3] shift of a group |
| SC1C=CC=C=CO1 | 34 | 5 | ring opening |
| O/C=C1/C=CC1C=S | 39 | -11 |  |
| C1=C2CO[C@@H]3S[C@H]1[C@H]23 | 40 | -2 |  |
| S=CO/C=C1\C=CC1 | 54 | -10 |  |